Loss of ethylene: 12 computed examples (gas phase, electronic energies; products apart; closed-shell steps only)

(barrier, reaction energy; kJ/mol)
CCO/C=C(\C=C=O)NS | C=C.O=C1C=C(NS)CO1 | 144 ± 3 | -72 ± 3
CC=C=C(F)OCC | C/C=C\C(=O)F.C=C | 144 ± 3 | -102 ± 2
BC(C)(C)C(OCC)PC | BC(C)(C)C(O)PC.C=C | 294 ± 3 | 75 ± 3
CC[C@@H](C(C)=N)[C@@H](C)F | C/C(N)=C\C(C)F.C=C | 267 ± 3 | 125 ± 3
CCSC(=O)OCN | C=C.NCOC(=O)S | 306 ± 2 | 119 ± 2
CCO/C(Br)=C\C(C)O | C=C.CC(O)CC(=O)Br | 162 ± 3 | -8 ± 3
CCC(=N)C#CC#CN | C=C.N=C=C=CC#CN | 271 ± 3 | 171 ± 3
CCNC(F)C(F)=C=O | C=C.NC(F)C(F)=C=O | 350 ± 3 | 88 ± 3
CCC(CF)C(=O)NC | C=C.CN/C(O)=C\CF | 305 ± 3 | 217 ± 3
CCO/C(Br)=C\C(C)O | C=C.CC(O)/C=C(\O)Br | 261 ± 3 | 75 ± 3
C=C(F)NCC | C=C.C=C(N)F | 340 ± 2 | 90 ± 2
C=CC(C)CSC(C)C | C=C.C=CCSC(C)C | 351 ± 9 | 107 ± 3